Addition: 15 computed examples (electronic energies, gas phase; relative to separate molecules; closed-shell steps only)

barrier, reaction energy in kcal/mol
Br.C=C=CC(=O)O>>C=C=CC(O)(O)Br  19.8 ± 0.5  6.7 ± 0.5
C=C=CCC#N.CNC>>[CH2-]/C(=C\CC#N)[NH+](C)C  20.9 ± 0.6  13.7 ± 0.6
CN(S)CCCl.N=N[SiH2]C=O>>CN(CCCl)SC(O)[SiH2]N=N  26.5 ± 0.8  -22.5 ± 0.8
C#N.C=C=CC(C)C>>C=C(C=N)C=C(C)C  28.9 ± 0.6  -26.5 ± 0.6
C=C=CCl.Cl>>C=CC(Cl)Cl  33.9 ± 2.0  -28.7 ± 0.3
C=C=CC(=C)C.C=CO>>C=C(C)C#CCCCO  36.1 ± 0.4  -20.8 ± 0.4
C=C=CC(C)C.N>>[CH2-]/C([NH3+])=C\C(C)C  36.7 ± 0.5  30.8 ± 0.5
C#CCC=C=C.Cl>>C=C=CCC(=C)Cl  39.6 ± 0.5  -32.0 ± 0.5
C=C=C.Nc1ccccc1>>C=CCC1C=CC=CC1=N  44.9 ± 0.7  -7.3 ± 0.7
C=C=CC(F)(F)F.Cl>>FC(F)(F)/C=C\CCl  47.6 ± 0.6  -26.8 ± 0.6
C=C=CC(C)=O.CCO>>C=C(/C=C(/C)O)C(C)O  49.6 ± 0.6  -29.0 ± 0.4
C=C=C.c1cc[nH]c1>>C=CCC1C=CN=C1  50.8 ± 0.6  -17.4 ± 0.6
C=C=CCC(=O)O.F>>C=CC(F)CC(=O)O  51.1 ± 0.6  -24.4 ± 0.6
C=C=Cc1cccs1.c1ccoc1>>C=C/C=C1/SC=CC1c1ccoc1  53.8 ± 0.9  -18.8 ± 0.9
C#N.C=C=Cc1ccc(OC)cc1>>C=C=C[C@@H]1C=C[C@](C#N)(OC)C=C1  55.8 ± 0.9  16.9 ± 0.9